[1,4] hydrogen shift, calculated (gas phase, electronic energies; closed-shell steps only; machine-learned potential)

reaction energy, barrier in kcal/mol
C=NC(C)/N=C/C(=O)O>>C=NC(C)/[NH+]=C/C(=O)[O-]  18.5 ± 0.6  19.3 ± 0.6
O=C=C(Cl)SCS>>[O-]/C=C(Cl)/[S+]=C/S  26.1 ± 0.5  44.4 ± 0.5
CC(=O)/C(F)=C/N(C)C>>[CH2-]/[N+](C)=C\C(F)C(C)=O  29.3 ± 0.6  51.1 ± 0.6
C=C(OC)C1=CCC=C1C>>C=[O+][C-](C)C1=CCC=C1C  42.5 ± 0.4  58.1 ± 0.4
C/C(Cl)=C(/Cl)NO>>CC(Cl)/C(Cl)=[NH+]/[O-]  -1.8 ± 0.5  70.8 ± 2.1
C=C(CC)N(N)CN>>CC/C(C)=[N+](\[NH-])CN  13.3 ± 0.6  72.8 ± 0.6